Computed reactions, easiest found (gas phase, no zero-point energy; reactants and products apart; closed-shell steps only; from a machine-learned potential)

B1C=C=CN=C1.CCC1(N)N=N1
→ CCC(=[NH2+])/N=N\c1c[bH-]cnc1: barrier 28 ± 4 kJ/mol, energy change -278 ± 4 kJ/mol

* * *

CC1(C)N=C(Cl)CN1O
→ CC1(C)N=CC(Cl)=N1.O: barrier 222 ± 3 kJ/mol, energy change -129 ± 3 kJ/mol
→ CC(C)=NC(Cl)/C=N/O: barrier 292 ± 3 kJ/mol, energy change 31 ± 3 kJ/mol
→ CC1(C)NC2(Cl)CN1O2: barrier 326 ± 3 kJ/mol, energy change 93 ± 3 kJ/mol

* * *

C=C(NN)OCOC
→ COCO/C(C)=N\N: barrier 220 ± 2 kJ/mol, energy change -59 ± 2 kJ/mol
→ C=C([O-])[NH+](N)COC: barrier 254 ± 2 kJ/mol, energy change 41 ± 2 kJ/mol
→ C=C([N-]N)[OH+]COC: barrier 259 ± 2 kJ/mol, energy change 235 ± 2 kJ/mol
→ C=C=NN.COCO: barrier 260 ± 2 kJ/mol, energy change 89 ± 2 kJ/mol
→ COCOC1(C)NN1: barrier 317 ± 2 kJ/mol, energy change 13 ± 2 kJ/mol
→ C=C(OCO)N(C)N: barrier 339 ± 2 kJ/mol, energy change -33 ± 2 kJ/mol

* * *

C=N/C(C)=C\C.NC#CN=C=O
→ C/C=C(/C)[N-]CC(=C=[NH2+])N=C=O: barrier 82 ± 4 kJ/mol, energy change 52 ± 9 kJ/mol
→ CC/C(C)=N\CNC#CN=C=O: barrier 153 ± 4 kJ/mol, energy change -80 ± 4 kJ/mol
→ C=CC(C)(N=C)O/C=N/C#CN: barrier 203 ± 4 kJ/mol, energy change 29 ± 4 kJ/mol
→ C=N/C(C)=C\CC(=C=[NH2+])/N=C\[O-]: barrier 235 ± 9 kJ/mol, energy change -18 ± 4 kJ/mol